Easiest reactions found, calculated (gas phase, no zero-point energy; products apart; closed-shell steps only; machine-learned potential)

# C=CC(O)OCCl

| product | barrier (kcal/mol) | reaction energy (kcal/mol) |
|---|---|---|
| C/C=C/O.O=CCl | 43 ± 1 | 5 ± 1 |
| C=O.O/C=C/CCl | 43 ± 1 | 17 ± 1 |
| C=CC=O.OCCl | 50 ± 1 | 11 ± 1 |
| OC/C=C/OCCl | 72 ± 1 | 11 ± 1 |
| C[C@H]1O[C@H]1OCCl | 72 ± 1 | 11 ± 1 |
| C=C=COCCl.O | 85 ± 1 | 35 ± 1 |
| C=CC(=O)OCCl.[H][H] | 90 ± 1 | 11 ± 1 |

# CC#C/C(C)=C/Br

| product | barrier (kcal/mol) | reaction energy (kcal/mol) |
|---|---|---|
| C/C(=C\Br)C1=CC1 | 77 ± 1 | 20 ± 1 |
| CC#C/C=C(\C)Br | 86 ± 1 | -2 ± 1 |
| C=C(C#CC)CBr | 88 ± 1 | 1 ± 1 |

# C=C(C/C(N)=N\C)ON

| product | barrier (kcal/mol) | reaction energy (kcal/mol) |
|---|---|---|
| C=C(CC(=N)NC)ON | 48 ± 1 | -1 ± 1 |
| C=C(C)ON.CN=C=N | 94 ± 1 | 21 ± 1 |

# CC1=C=NCNC1

| product | barrier (kcal/mol) | reaction energy (kcal/mol) |
|---|---|---|
| C=C(C)C#N.C=N | 14 ± 1 | -20 ± 1 |
| C=N.C=NC#CC | 34 ± 1 | 22 ± 1 |
| C=NCC(C)=C=N | 47 ± 1 | -13 ± 1 |
| C=NCNC#CC | 51 ± 1 | 3 ± 1 |

# CCC(C)=C=CNC

| product | barrier (kcal/mol) | reaction energy (kcal/mol) |
|---|---|---|
| CC/C(C)=C/C=N/C | 51 ± 1 | -19 ± 1 |
| C/C=C(C)/[C-]=C\[NH2+]C | 62 ± 1 | 52 ± 1 |
| C.CCC#C/C=N/C | 84 ± 1 | 16 ± 1 |
| C=C=C(C)CC.C=N | 84 ± 2 | 19 ± 1 |
| CNC1C=C(C)CC1 | 108 ± 1 | -26 ± 1 |

# C/C=C(\Br)C(C)CCCO

| product | barrier (kcal/mol) | reaction energy (kcal/mol) |
|---|---|---|
| C[C@H]1CCCO[C@H](C)[C@H]1Br | 61 ± 1 | -10 ± 1 |
| C[C@H]1CCCO[C@@H](C)[C@@H]1Br | 70 ± 1 | -9 ± 1 |
| C=CCC(C)/C(Br)=C/C.O | 73 ± 1 | 13 ± 1 |
| C[C@H]1[C@H](CO)C[C@H](C)[C@@H]1Br | 109 ± 1 | -16 ± 1 |

# CCC(Cl)(Br)CS

| product | barrier (kcal/mol) | reaction energy (kcal/mol) |
|---|---|---|
| CCC(S)(Cl)CBr | 48 ± 1 | 1 ± 1 |
| Br.C/C=C(\Cl)CS | 49 ± 1 | 18 ± 1 |
| Br.CC/C(Cl)=C/S | 51 ± 1 | 17 ± 1 |
| CC/C(Br)=C/S.Cl | 55 ± 1 | 15 ± 1 |
| C/C=C(/Br)CS.Cl | 57 ± 1 | 18 ± 1 |
| CC(Cl)(CS)CBr | 72 ± 1 | -3 ± 1 |
| CCCC(S)(Cl)Br | 105 ± 2 | 6 ± 1 |

# COC(Cl)(CN)CCl

| product | barrier (kcal/mol) | reaction energy (kcal/mol) |
|---|---|---|
| CO/C(=C\Cl)CN.Cl | 38 ± 1 | 22 ± 1 |
| CO/C(=C\N)CCl.Cl | 39 ± 1 | 16 ± 1 |
| CO/C(=C/Cl)CN.Cl | 40 ± 1 | 23 ± 1 |
| CO/C(=C/N)CCl.Cl | 42 ± 1 | 18 ± 1 |
| CCl.NCC(=O)CCl | 74 ± 1 | 5 ± 1 |
| CO.N/C=C(\Cl)CCl | 77 ± 1 | 13 ± 1 |
| CO.N/C=C(/Cl)CCl | 82 ± 1 | 17 ± 1 |